Isomers by computed energy, kcal/mol (electronic energies, gas phase; best shapes found; ±0.6 kcal/mol)

C#C/C(C#CC)=C/SSC < C#CC(=C=C(C)SC)C=S < C#C/C(=C/S)C1=C(SC)C1 < C#CC([C]S)=C=C(C)SC
0, 4, 19, 48

CCCC1N=NCN1 < CCC1C=NCNN1 < CC[C@H]1[C@@H]2NCNN12 < C=NN1[C@@H](N)[C@@H]1CC < C=N[C@H]1[C@H](CC)N1N < CC/C=[N+]1/[CH-]NCN1 < CC[C-]1C2NC[NH2+]N12
0, 8, 23, 28, 35, 51, 84

[SiH3]C1CC[SiH2]C1 < CC1([SiH3])CC[SiH2]1 < C=C(CC)[SiH2][SiH3] < C=C([SiH3])CC[SiH3] < C[C@]1([SiH3])C[C@H]1[SiH3] < [SiH3]CCC1C[SiH2]1
0, 15, 19, 22, 27, 31

C[C@H]1C=C(O)O[Si@@H]1N < C=C/C=C(/O)O[SiH2]N < N[SiH2]C/C=C/C(=O)O < C/C=C\C(=O)O[SiH-][NH3+]
0, 21, 22, 35

C/N=C(\C)C(N)=O < C/N=C(\C)C(=N)O < C=N/C(C)=C(\N)O
0, 15, 23

C#C/C(CC(F)F)=N\C ≈ C/N=C1/CC(F)/C1=C\F < C=C=C(CC(F)F)N=C < FC(F)CC1=C=CCN1
0, 0, 2, 15